Lowest calculated barriers found (gas phase, electronic energies; relative to separate molecules; machine-learned potential, ±0.7 kcal/mol)

reaction, reaction energy, barrier (kcal/mol)
C=C1NS1.CONCCF>>CON(CCF)SC(C)=N,-47,19